Computed barriers for different R in [R]CC(=O)F with hydrogen cyanide (addition) (gas phase, electronic energies; relative to separate molecules; lowest routes found; ±0.6 kcal/mol)

R = allyl: C#N.C=CCCC(=O)F → C=CC/C=C(\F)OC=N

barrier, kcal/mol
C#N.N#Cc1ccc(CC(=O)F)cc1 → N#Cc1ccc(/C=C(\F)OC=N)cc1: 42
C#N.O=C(F)Cc1ccc(Cl)cc1 → N=CO/C(F)=C/c1ccc(Cl)cc1: 42
C#N.O=C(F)Cc1cccs1 → N=CO/C(F)=C/c1cccs1: 43
C#N.C=CCC(=O)F → C=C/C=C(\F)OC=N: 44
C#N.O=C(F)CBr → N=CO/C(F)=C/Br: 44
C#N.CSCC(=O)F → CS/C=C(\F)OC=N: 44
C#N.O=C(F)CC(F)(F)F → N=CO/C(F)=C/C(F)(F)F: 44
C#N.O=C(F)Cc1ccco1 → N=CO/C(F)=C/c1ccco1: 44
C#N.O=C(F)CCF → N=CO/C(F)=C/CF: 45
C#N.CCC(=O)F → C/C=C(\F)OC=N: 46
C#N.C=CCCC(=O)F → C=CC/C=C(\F)OC=N: 46
C#N.CC(=O)F → C=C(F)OC=N: 46
C#N.COCC(=O)F → CO/C=C(\F)OC=N: 47